Lowest calculated barriers found (gas phase, electronic energies; products apart; closed-shell steps only; ±0.6 kcal/mol)

C[C@]1(O)C(S)=CC[C@@H]1Br

| product | barrier (kcal/mol) | reaction energy (kcal/mol) | kind |
|---|---|---|---|
| Br.CC1(O)C=CC=C1S | 59.0 | 21.1 | loss of hydrogen bromide |
| C[C@]1(O)C(=S)CC[C@@H]1Br | 62.0 | -1.2 | [1,3] hydrogen shift |
| CC1=C(S)C=CC1Br.O | 66.0 | 13.1 | loss of water |
| C[C@]12O[C@@]1(S)CC[C@@H]2Br | 66.3 | 9.2 |  |
| C=C1C(S)=CCC1Br.O | 68.4 | 13.9 | loss of water |
| CC1=C(Br)CC=C1S.O | 68.9 | 11.8 | loss of water |
| C.OC1=C(S)C=CC1Br | 76.4 | 20.4 | loss of methane |
| CC(=O)/C(S)=C\CCBr | 92.1 | 8.4 |  |

C/N=C(\F)[C]NC

| product | barrier (kcal/mol) | reaction energy (kcal/mol) | kind |
|---|---|---|---|
| C/N=C(\F)C1CN1 | 58.9 | -21.6 |  |